Calculated reaction path (gas phase, electronic energies; ±0.5 kcal/mol)

CNC1(S)CNS1 → CNC(=S)CNS

Reactant (Å):
C 0.666 -2.030 -0.596
N -0.432 -1.083 -0.469
C -0.114 0.130 0.185
S 0.169 -0.226 1.954
C -1.108 1.274 -0.072
N -0.141 2.389 -0.208
S 1.196 1.280 -0.536
H 0.333 -2.876 -1.193
H 0.956 -2.390 0.387
H 1.544 -1.582 -1.078
H -0.814 -0.868 -1.380
H 1.161 0.652 2.125
H -1.853 1.427 0.705
H -1.598 1.122 -1.036
H 0.033 2.767 0.719

Transition state (Å), 18.9 kcal/mol above it:
C 0.284 -2.309 -0.290
N -0.353 -1.021 -0.516
C -0.101 0.080 0.158
S 0.645 -0.040 1.740
C -0.896 1.324 -0.211
N -0.066 2.489 -0.045
S 1.539 1.901 -0.515
H -0.134 -3.023 -0.992
H 0.100 -2.648 0.725
H 1.358 -2.221 -0.446
H -0.848 -0.899 -1.387
H 1.484 1.009 1.218
H -1.809 1.371 0.393
H -1.173 1.240 -1.267
H -0.028 2.731 0.939

Product (Å), at -23.7 kcal/mol:
C 0.010 -2.422 -0.129
N -0.397 -1.073 -0.459
C -0.222 -0.031 0.354
S 0.484 -0.136 1.842
C -0.757 1.290 -0.185
N 0.045 2.447 0.145
S 1.569 2.500 -0.606
H -0.309 -3.083 -0.929
H -0.441 -2.730 0.813
H 1.092 -2.474 -0.015
H -0.788 -0.900 -1.369
H 2.156 1.410 -0.068
H -1.754 1.432 0.234
H -0.844 1.244 -1.272
H 0.157 2.513 1.152

Changing bonds at start, saddle and product (Å; atoms numbered as listed): C3–S7 1.89, 2.54, 3.25; S4–H12 1.34, 1.44, 2.97; S7–H12 2.73, 1.95, 1.35